Easiest reactions found, calculated (electronic energies, gas phase; products apart; machine-learned potential)

N#C[Si-]1ON1C#[O+]
→ N#C[Si](=O)N=C=O: barrier 10.6 ± 2.1 kcal/mol, energy change -92.8 ± 0.5 kcal/mol
→ N#C[Si]1=NO1.[C-]#[O+]: barrier 37.9 ± 0.5 kcal/mol, energy change 43.8 ± 2.1 kcal/mol